Computed activation energies (gas phase, electronic energies; closed-shell steps only; machine-learned potential)

Reactions of CO[C@H]1CC[C@H](O)NN1

| product | barrier (kcal/mol) |
|---|---|
| COC(CCC=O)NN | 47.0 ± 0.7 |
| COC1CCC=NN1.O | 54.0 ± 0.7 |

Reactions of CN1NCC1=O

| product | barrier (kcal/mol) |
|---|---|
| C=N.CN=C=O | 45.6 ± 0.4 |
| C=C=O.CN=N | 46.9 ± 0.4 |
| CNC(=O)C=N | 61.7 ± 2.0 |
| C=NC(=O)CN | 73.8 ± 0.4 |
| C=NNCC=O | 74.9 ± 0.4 |
| CNNC=C=O | 84.7 ± 0.4 |
| CN1N2CC12O | 88.1 ± 0.5 |
| CN1NC=C1O | 88.5 ± 0.4 |

Reactions of C=C(C)S/N=C/C

| product | barrier (kcal/mol) |
|---|---|
| CC1=S=NC(C)C1 | 48.3 ± 0.5 |
| C=C1CC(C)NS1 | 66.0 ± 0.5 |
| C#CC.CCN=S | 73.3 ± 0.5 |